Computed barriers for different R in [R]NC(=O)NOC ([1,3] hydrogen shift) (electronic energies, gas phase; closed-shell steps only; lowest routes found; from a machine-learned potential, ±0.02 eV)

R = methylthio: CONC(=O)NSC → CON/C(O)=N\SC

barrier, eV
CONC(=O)NSC → CON/C(O)=N\SC: 1.93
CONC(=O)Nc1ccncc1 → CON/C(O)=N\c1ccncc1: 1.98
CONC(=O)NC(F)F → CON/C(O)=N\C(F)F: 2.23
CONC(N)=O → CONC(=N)O: 2.26
CONC(=O)NCO → CON/C(O)=N\CO: 2.29